[1,3] shift of a group, calculated barrier (gas phase, electronic energies; closed-shell steps only)

(barrier; kcal/mol)
C=C1B[C@@]12O[C@@H]2C>>CC1O/C1=C1/BC1  10.2 ± 0.5
O=C=C(Cl)[SiH]1CC1>>O=C1CC[SiH]=C1Cl  26.7 ± 0.5
N/C=C(\[SiH3])CCl>>C=C([SiH3])C(N)Cl  31.4 ± 0.4
C=C[C@@]1(N)N2C[C@]21C>>CC12CC=C(N)N1C2  51.7 ± 0.6
N=C(F)C1(N)CC1>>NC1=C(F)NCC1  59.0 ± 2.1
CC/C(C)=C(\OC)N(C)N>>CCC(C)(C)C(=O)N(C)N  64.2 ± 0.7
C=CN(C)C(=S)Cl>>C=C/N=C(\Cl)SC  64.7 ± 0.5
CN(C)C(=S)C1CC1>>C/N=C(/SC)C1CC1  65.3 ± 0.6
CC(C)=COCO>>CC(C)(C=O)CO  68.7 ± 0.3
C=C=C(O)C(C)(F)CC>>CCC(C)(F)C#CCO  77.0 ± 0.6